Easiest reactions found, calculated (electronic energies, gas phase; relative to the pair in contact; products in contact; ±0.9 kcal/mol)

reactant: C=[N+]([O-])[O-].CC(=O)OC(=O)CN
product: CC(=O)[O-].NCC(=O)OCN=O
reaction energy: -24.0 kcal/mol
barrier: 37.2 kcal/mol